Calculated start, saddle point and product (gas phase, no zero-point energy; from a machine-learned potential, ±0.5 kcal/mol)

F[C@]12C[C@H](CO1)C2 → CC1(F)CC=CO1

14
reactant, positions in Å
F 2.22 -0.87 0.43
C 1.00 -0.42 0.15
C -0.27 -0.95 0.80
C -0.82 0.34 0.12
C -0.57 -0.02 -1.34
O 0.77 -0.56 -1.25
C 0.54 1.01 0.47
H -0.64 -1.91 0.46
H -0.25 -0.87 1.89
H -1.78 0.77 0.39
H -1.25 -0.79 -1.72
H -0.58 0.84 -2.01
H 0.63 1.25 1.52
H 0.90 1.80 -0.18

14
transition state, 67.0 kcal/mol above the reactant
F 2.20 -0.51 0.36
C 0.86 -0.38 0.13
C 0.06 -1.54 0.60
C -0.70 1.30 -0.41
C -0.69 0.13 -1.24
O 0.65 -0.32 -1.27
C 0.34 1.00 0.62
H 0.15 -2.45 0.04
H -0.24 -1.60 1.64
H -1.54 1.96 -0.27
H -1.15 -0.71 -0.49
H -1.18 0.08 -2.21
H -0.07 0.96 1.63
H 1.18 1.69 0.61

14
product, -22.2 kcal/mol relative to the reactant
F 1.87 -0.19 -0.11
C 0.50 -0.40 0.03
C 0.31 -1.66 0.83
C -0.67 1.51 -0.67
C -0.57 0.62 -1.65
O -0.01 -0.57 -1.27
C -0.12 0.89 0.58
H 0.77 -2.49 0.31
H 0.76 -1.55 1.81
H -1.09 2.50 -0.76
H -0.76 -1.86 0.94
H -0.87 0.67 -2.68
H -0.90 0.67 1.31
H 0.65 1.48 1.07

Changing bonds at start, saddle and product (Å; atoms numbered as listed): C3-C4 1.56, 3.11, 3.64; C5-H11 1.09, 1.22, 3.59; C3-H11 2.71, 1.83, 1.09


OC(S)OCF → OC=S.OCF

11
reactant, positions in Å
O 0.91 0.16 1.46
C 0.15 0.65 0.41
S 0.81 2.26 -0.12
O 0.17 -0.19 -0.71
C -0.59 -1.34 -0.54
F -1.93 -1.04 -0.65
H 1.83 0.16 1.18
H -0.87 0.75 0.79
H 0.27 2.20 -1.34
H -0.33 -2.02 -1.34
H -0.44 -1.77 0.45

11
transition state, 39.1 kcal/mol above the reactant
O 1.25 0.16 1.59
C 0.32 0.67 0.77
S 0.63 2.18 -0.08
O 0.28 -0.24 -0.62
C -0.80 -1.09 -0.84
F -1.97 -0.38 -0.83
H 2.09 0.56 1.34
H -0.67 0.49 1.17
H 0.37 0.84 -1.09
H -0.68 -1.55 -1.81
H -0.83 -1.82 -0.03

11
product, -1.6 kcal/mol relative to the reactant
O 0.47 1.60 2.44
C 0.52 1.00 1.26
S 1.23 1.61 -0.06
O 0.53 -1.37 -1.30
C -0.83 -1.27 -1.39
F -1.40 -1.16 -0.12
H 0.94 2.44 2.37
H 0.01 0.05 1.28
H 0.88 -0.49 -1.12
H -1.16 -0.39 -1.94
H -1.21 -2.19 -1.83

Changing bonds at start, saddle and product (Å; atoms numbered as listed): C2-O4 1.41, 1.66, 3.49; S3-H9 1.34, 1.70, 2.37; O4-H9 2.48, 1.17, 0.97


O=C1S[C@@]2(O)C[C@@]12F → O=C=C(F)CC(O)=S

11
reactant, positions in Å
O 0.59 2.23 -1.55
C 0.15 1.30 -0.97
S -1.54 0.60 -0.90
C -0.60 -0.37 0.34
O -1.11 -0.74 1.55
C 0.48 -1.15 -0.32
C 0.71 0.32 0.02
F 1.69 0.66 0.86
H -1.41 0.06 2.01
H 0.38 -1.48 -1.34
H 1.04 -1.78 0.35

11
transition state, 15.2 kcal/mol above the reactant
O 0.46 2.53 -1.06
C 0.30 1.38 -0.84
S -1.61 0.60 -0.90
C -0.84 -0.37 0.28
O -1.25 -0.51 1.52
C 0.39 -1.05 -0.16
C 1.00 0.31 -0.29
F 2.27 0.50 0.13
H -1.94 0.14 1.69
H 0.31 -1.66 -1.06
H 0.87 -1.58 0.66

11
product, -3.2 kcal/mol relative to the reactant
O 0.73 2.61 -1.60
C 0.86 1.61 -1.01
S -1.87 0.88 -0.38
C -1.06 -0.36 0.29
O -1.66 -1.37 0.93
C 0.42 -0.54 0.31
C 1.22 0.50 -0.38
F 2.56 0.27 -0.33
H -2.61 -1.21 0.90
H 0.63 -1.52 -0.13
H 0.73 -0.61 1.36

Changing bonds at start, saddle and product (Å; atoms numbered as listed): C2-S3 1.83, 2.06, 2.90; C4-C7 1.51, 2.05, 2.53